Loss of ethylene, calculated reaction energy and barrier (electronic energies, gas phase; products apart; closed-shell steps only)

reaction energy, barrier in kJ/mol
CC/N=C(\F)C(O)O | C=C.N=C(F)C(O)O | 92 ± 2 | 340 ± 2
CC[C@](N)(ON)O[C@H](C)OC | C=C.CO[C@@H](C)O[C@@H](N)ON | 129 ± 3 | 491 ± 3
CCC(C)(C)C#CCO | C=C.CC(C)=C=CCO | 104 ± 2 | 247 ± 2
CCN(C)C#CB(C)N | C=C.CN=C=CB(C)N | 48 ± 3 | 213 ± 3
C=C[C@](N)(O)[C@](C)(F)CC | C=C.CCC(C)(F)C(=N)O | 28 ± 3 | 398 ± 3
CCN(OC)C(=O)Cl | C=C.CO/N=C(\O)Cl | 138 ± 2 | 269 ± 2
CCN(C)C(C)C(C)=O | C=C.CNC(C)C(C)=O | 81 ± 3 | 296 ± 3
CCOC(N)(F)C#N | C=C.N#CC(N)(O)F | 80 ± 2 | 280 ± 2
CCC(O)(O)C(=O)S | C=C.OC(O)=C(O)S | 197 ± 2 | 281 ± 2
C#CC(N)(C=C)CCCl | C#CC(=N)CCCl.C=C | 70 ± 3 | 325 ± 9
C=CBC(=C=COC)CC | C=C.C=CBC#CCOC | 100 ± 3 | 241 ± 3
CCSC(=N)/C(N)=N/CF | C=C.NC(=S)/C(N)=N/CF | 53 ± 3 | 185 ± 3